Calculated reaction path (gas phase, electronic energies; ±0.7 kcal/mol)

C=C1C(Cl)CN1C → C/N=C1\CCC1Cl ([1,3] shift of a group)

Start (Å)
C -0.923 0.647 1.687
C -0.209 0.604 0.565
C -0.129 1.445 -0.688
Cl -1.648 2.067 -1.343
C 0.456 0.178 -1.346
N 0.671 -0.342 0.017
C 0.573 -1.746 0.329
H -0.879 -0.150 2.415
H -1.566 1.491 1.876
H 0.567 2.274 -0.628
H 1.357 0.285 -1.945
H -0.314 -0.370 -1.897
H 0.784 -1.896 1.386
H 1.313 -2.297 -0.247
H -0.426 -2.144 0.111

Saddle point (Å), 52.3 kcal/mol above the start
C -1.170 0.299 1.231
C -0.151 0.381 0.330
C -0.071 1.323 -0.841
Cl -1.494 2.434 -0.994
C 0.050 0.450 -2.026
N 0.946 -0.400 0.257
C 0.956 -1.607 1.052
H -1.195 -0.485 1.973
H -1.949 1.044 1.241
H 0.788 1.979 -0.740
H 0.600 0.772 -2.897
H -0.616 -0.395 -2.109
H 1.206 -1.351 2.086
H 1.733 -2.267 0.677
H -0.003 -2.132 1.050

Product (Å), -5.0 kcal/mol from the start
C -1.058 -0.289 -0.099
C 0.373 0.215 0.050
C 0.303 0.999 -1.244
Cl 0.107 2.747 -0.957
C -1.037 0.283 -1.542
N 1.345 0.021 0.824
C 1.094 -0.857 1.964
H -1.198 -1.363 0.009
H -1.752 0.229 0.562
H 1.123 0.877 -1.944
H -1.856 0.939 -1.818
H -0.913 -0.491 -2.296
H 0.263 -0.491 2.570
H 1.983 -0.903 2.583
H 0.852 -1.868 1.628

Bond lengths, start to saddle to product (Å; atoms in order): C5-N6 1.47, 2.60, 3.37; C1-C5 3.36, 3.48, 1.55


NC1(CBr)CCC1=S → [Br-].[NH2+]=C1CCC(=S)C1 (loss of bromide)

Start (Å)
N -0.260 -1.389 1.282
C -0.007 -0.398 0.279
C 0.938 -0.959 -0.767
Br 0.103 -2.412 -1.765
C -1.138 0.464 -0.368
C -0.265 1.729 -0.175
C 0.595 0.924 0.778
S 1.587 1.284 1.986
H -0.709 -2.201 0.876
H -0.853 -1.025 2.015
H 1.217 -0.218 -1.509
H 1.816 -1.381 -0.290
H -1.423 0.195 -1.383
H -2.018 0.481 0.271
H 0.285 2.013 -1.073
H -0.726 2.616 0.250

Saddle point (Å), 35.9 kcal/mol above the start
N -0.700 -1.479 1.044
C -0.299 -0.553 0.175
C 0.919 -0.743 -0.508
Br 0.384 -2.776 -1.821
C -1.168 0.622 -0.205
C -0.117 1.746 -0.159
C 0.925 0.980 0.602
S 2.013 1.296 1.709
H -0.337 -2.413 0.915
H -1.565 -1.368 1.538
H 1.135 -0.182 -1.401
H 1.708 -1.305 -0.040
H -1.644 0.462 -1.172
H -1.939 0.771 0.548
H 0.258 2.001 -1.152
H -0.429 2.662 0.336

Product (Å), -13.4 kcal/mol from the start
N -1.145 -1.579 -0.357
C -0.538 -0.513 -0.014
C 0.950 -0.428 0.138
Br 0.841 -3.717 -0.919
C -1.175 0.814 0.267
C -0.026 1.809 0.068
C 1.208 1.025 0.460
S 2.546 1.626 1.123
H -0.527 -2.491 -0.576
H -2.150 -1.566 -0.466
H 1.430 -0.729 -0.800
H 1.333 -1.129 0.879
H -2.054 0.994 -0.348
H -1.487 0.811 1.315
H 0.065 2.064 -0.991
H -0.126 2.729 0.632

Changing bonds at start, saddle and product (Å; atoms numbered as listed): C2-C7 1.54, 2.01, 2.37; C3-Br4 1.95, 2.48, 3.46; C3-C7 2.46, 2.05, 1.51


C=C=C(NC(N)O)N(C)O → C=C/C(NC(N)O)=[N+](/C)[O-] ([1,4] hydrogen shift)

Start (Å)
C -0.095 -2.346 1.447
C 0.073 -1.465 0.492
C -0.048 -0.447 -0.343
N 0.188 0.899 0.020
C 0.145 1.212 1.438
N -1.200 1.044 1.883
O 0.693 2.505 1.592
N -0.436 -0.616 -1.691
C 0.456 0.011 -2.657
O -0.541 -1.986 -2.000
H -1.047 -2.427 1.960
H 0.696 -3.018 1.750
H 1.063 1.245 -0.353
H 0.793 0.570 2.038
H -1.297 1.322 2.848
H -1.838 1.576 1.306
H 0.122 3.114 1.115
H 1.482 -0.371 -2.574
H 0.445 1.086 -2.500
H 0.073 -0.203 -3.648
H 0.221 -2.414 -1.575

Saddle point (Å), 13.6 kcal/mol above the start
C -0.213 -2.171 1.486
C 0.220 -1.741 0.300
C 0.029 -0.528 -0.413
N 0.275 0.769 0.008
C 0.225 1.060 1.430
N -1.131 0.916 1.853
O 0.801 2.334 1.616
N -0.123 -0.746 -1.721
C 0.237 0.177 -2.769
O -0.058 -2.063 -2.042
H -0.959 -1.635 2.064
H 0.152 -3.105 1.892
H 1.081 1.205 -0.415
H 0.849 0.383 2.016
H -1.234 1.159 2.828
H -1.750 1.481 1.287
H 0.215 2.980 1.213
H 1.312 0.135 -2.961
H -0.056 1.180 -2.470
H -0.298 -0.107 -3.668
H 0.377 -2.389 -0.987

Product (Å), -25.5 kcal/mol from the start
C 1.523 -1.816 1.577
C 0.949 -1.879 0.365
C 0.458 -0.723 -0.348
N 0.579 0.590 0.165
C -0.406 0.954 1.183
N -1.682 1.059 0.549
O 0.069 2.115 1.826
N -0.109 -0.903 -1.530
C -0.572 0.220 -2.353
O -0.313 -2.051 -2.040
H 1.632 -0.888 2.122
H 1.895 -2.710 2.054
H 1.497 0.706 0.578
H -0.487 0.214 1.980
H -2.398 1.258 1.232
H -1.678 1.797 -0.144
H 0.215 2.781 1.145
H -0.302 -0.032 -3.372
H -0.109 1.144 -2.029
H -1.653 0.276 -2.260
H 0.841 -2.821 -0.153

Changing bonds at start, saddle and product (Å; atoms numbered as listed): O10-H21 0.97, 1.19, 2.34; C2-H21 2.28, 1.45, 1.08